Calculated reactions, lowest barriers found (gas phase, electronic energies; relative to the pair in contact; products in contact; closed-shell steps only; from a machine-learned potential, ±0.5 kcal/mol)

Start: C/C=C/CC#N.CC#[O+]

| product | barrier (kcal/mol) | reaction energy (kcal/mol) | kind |
|---|---|---|---|
| C/C=C/C(C#N)C(C)=[OH+] | 68 | -17 | addition |

* * *

Start: C/C=C/Br.CC#[O+]

| product | barrier (kcal/mol) | reaction energy (kcal/mol) | kind |
|---|---|---|---|
| C=CC(Br)C(C)=[OH+] | 9 | -14 | addition |
| C=C=O.CC[CH+]Br | 29 | 27 | hydrogen transfer between molecules |